Ring opening, calculated (gas phase, no zero-point energy; closed-shell steps only)

(barrier, reaction energy; kJ/mol)
- CC1=C2C(=S)C(C(=O)Cl)N2O1 → CC(=O)C1=NC(C(=O)Cl)C1=S: 17 ± 3, -301 ± 3
- NC1=C(S)C(N)(O)N1 → N=C(N)/C(S)=C(/N)O: 52 ± 2, -153 ± 2
- ClONC1=CONS1 → N=[S+]/C(=C\[O-])NOCl: 52 ± 2, -107 ± 2
- S=C=C=NC1=CC1 → C=CC#[N+]C#C[S-]: 62 ± 9, -139 ± 9
- CC1C(Cl)=C1C#CN=O → C/C=C(/Cl)C#CC#[N+][O-]: 62 ± 9, -217 ± 3
- F[Si]1=C[C]NC1 → C=[Si](F)C=C=N: 99 ± 2, -94 ± 2
- NC1=CCN1 → C=CC(=N)N: 114 ± 2, -104 ± 1
- S=C=C1OCC2NC2=C1Br → [NH-]C1=CCOC(C#[S+])=C1Br: 115 ± 9, -10 ± 9
- C/C=C1/NC12CN2 → C/C=C(/[NH-])C1=[NH+]C1: 132 ± 9, 107 ± 9
- CC1CC(Cl)=C1CN → C=C(Cl)/C(=C/C)CN: 144 ± 2, -18 ± 2
- CCCC1=CC(C)(Cl)C1 → C=C(/C=C(\C)Cl)CCC: 152 ± 3, -17 ± 3
- CCN1CN/C1=C/Cl → C=[N+](CC)/C([NH-])=C\Cl: 180 ± 2, 109 ± 2
- C=C1N/C1=C(/N)CC → C=C=[NH+]/[C-]=C(/N)CC: 227 ± 2, 148 ± 2
- CC1=C(C(C)O)CNN=C1F → C=C(/C(C)=C(/F)N=N)C(C)O: 251 ± 3, 118 ± 3
- FCC1CSCS1 → C=[S+]C(CF)C[S-]: 300 ± 9, 278 ± 9